Calculated relative energies of isomers, kcal/mol (gas phase, electronic energies; best shapes found; ±0.6 kcal/mol)

isomer,energy
C=C(O)C1CCC(N)=N1,0
C=C1OC(N)=NC1CC,1
C=C(O)C(CC)N=C=N,22

isomer,energy
C[C@H]1S[C@@](C)(S)[C@H]1CCl,0
CC(=S)[C@@H](CCl)[C@@H](C)S,2
C=C(S)[C@@H](CCl)[C@@H](C)S,7

isomer,energy
OC1(Br)CCCS1,0
O=C(Br)CCCS,0
O[C@@H]1SCC[C@@H]1Br,1
O/C(Br)=C\CCS,18

isomer,energy
B/C=C(\O)CC(=O)CCF,0
BC[C@@]1(O)CC(=C)O[C@@H]1F,6
O=C1C[BH2-]C/C(=[O+]\CF)C1,7
B[C@@H]1CC(OCF)=C[C@@H]1O,15
B/C=C(\O)CC(=C)OCF,16
C[C-](CC1=CB[OH+]1)OCF,79